Addition: 10 computed examples (gas phase, electronic energies; relative to separate molecules; closed-shell steps only; ±0.03 eV)

reaction energy, barrier in eV
C=NC/C=C/C.OC(=S)N1CO1 → C=NCC(CC)SC(=O)N1CO1: -1.27, 1.07
C#CCF.Oc1ccccc1 → C=C(CF)C1C=CC=CC1=O: -0.92, 1.41
CC(=O)OC(=O)CS.NN → CC(O)(NN)OC(=O)CS: -0.44, 1.43
Br.Cc1ccc(CF)cc1 → C[C@]1(Br)C=C[C@H](CF)C=C1: 0.54, 1.52
C=COC.N#CCCF → COC(C)N=C=CCF: 0.16, 1.78
BO.FCc1cccs1 → OBC1(CF)C=CCS1: -0.67, 1.80
C#CCCF.C#N → C=NC=C=CCF: -0.07, 1.93
C#CCF.CCO → C=C(CF)OCC: -1.62, 2.04
C=[N+](C)[O-].COCCF → CN(O)CCOCCF: -0.94, 2.05
CS(=O)(=O)CF.c1c[nH]cn1 → O=S(=O)(CF)CC1C=NCN1: 0.30, 2.84